[1,6] hydrogen shift, calculated (electronic energies, gas phase; closed-shell steps only)

reaction energy, barrier in kcal/mol
- C=C1C(N)=C=C1C/N=C\S → C=C1C(=[NH2+])C=C1C/N=C\[S-]: -23.1 ± 0.7, 1.0 ± 0.7
- COCCN=C=[NH+]CN → C=[O+]CC/N=C/NCN: 23.6 ± 0.6, 42.0 ± 0.7
- C#CN(C)C#CCC → C=[C-][N+](C)=C=C=CC: 28.6 ± 2.1, 50.2 ± 0.6
- C=CN1CCCBN1C → C/C=[N+]1/CCC=[BH-]N1C: 44.2 ± 0.6, 61.2 ± 0.6